[1,2] hydrogen shift, calculated (electronic energies, gas phase; closed-shell steps only; ±0.6 kcal/mol)

barrier in kcal/mol
CN1C=C=NC1 | Cn1c[c-][nH+]c1 | 30.9
CC(C)=C1CN=NC(=O)C1 | CC(C)=C1C=[NH+]N=C([O-])C1 | 48.2
C=C(/N=N/P)C(C)O | C=C([N-][NH+]=P)C(C)O | 49.2
CC1(CCl)C=CNO1 | CC1(CCl)C=C[N-][OH+]1 | 54.7
CC1(CCl)C=CNO1 | CC1(CCl)C[C]NO1 | 61.0
CCC1(SC)CN1 | CCC1(SC)[CH-][NH2+]1 | 66.2